[1,3] hydrogen shift, calculated (gas phase, no zero-point energy; closed-shell steps only; machine-learned potential, ±0.6 kcal/mol)

barrier, reaction energy in kcal/mol
N#CC(Cl)C[O-] → N#C[C-](Cl)CO: 25.6, -1.5
CC1=C=C(N)OC=N1 → Cc1cc(=N)ocn1: 25.9, -43.6
[O-]CC(Cl)c1ccncc1 → OCC(Cl)=C1C=C[N-]C=C1: 27.6, -3.0
[O-]CC(Cl)c1ccccc1 → OC[C-](Cl)c1ccccc1: 29.6, 3.9
CC(F)(Cl)C(O)=S → CC(F)(Cl)C(=O)S: 29.7, -3.9
COC(Cl)C[O-] → CO[C-](Cl)CO: 31.7, 13.1
C=CC/C=C(\C)C(C)C(N)=O → C=CC/C=C(\C)C(C)C(=N)O: 48.2, 13.5
N#CC#C/C=C(/N)O → N#CC#CCC(=N)O: 58.6, -0.4
CPC1=C(Br)CNCC1 → C/P=C1\CCNCC1Br: 63.5, -2.4
CN/C=C/C(F)=C(/C)F → C/N=C/C/C(F)=C(/C)F: 63.9, 2.3
CCC(C)/C(CN)=N/CO → CC/C(C)=C(/CN)NCO: 69.0, -2.9
C#CCC(C)(OC=O)C(C)=N → C#CCC(C)(OC=O)C(=C)N: 70.8, 4.8
CC(C)=NC/C=C(\C)N → C=C([NH3+])[CH-]CN=C(C)C: 74.2, 55.0
O=C=NC([SiH3])Cl → O=C/N=C(\[SiH3])Cl: 76.9, 12.4
C=C1NCNC1F → CC1=C(F)NCN1: 94.2, 6.9